Reactions found by calculation (electronic energies, gas phase; relative to separate molecules; products apart, ions in contact; closed-shell steps only; machine-learned potential)

C[C@@H](F)[C@H:1]1N=C[N:2]1F>>CC(F)/[CH:1]=N/C=[N:2]/F
broken C1–N2
Ea = 15.5 ± 0.6 kcal/mol, ΔE -17.0 ± 0.6 kcal/mol

C[C@@H](F)[C@H:1]1N=C[N:2]1F>>CC(F)/[CH:1]=N\C=[N:2]\F
broken C1–N2
Ea = 19.4 ± 0.6 kcal/mol, ΔE -15.6 ± 0.6 kcal/mol

FN1[C@@H:3]([C@H:2](F)[CH3:1])N=[CH:4]1>>FN1[CH:3]=N[CH2:4]1.F[CH:2]=[CH2:1]
broken C1–H5, C2–C3; formed C4–H5
Ea = 58.9 ± 0.6 kcal/mol, ΔE 30.4 ± 0.6 kcal/mol

C[C@@H](F)[C@H:1]1[N:2]=[CH:3][N:4]1F>>CC(F)/[CH:1]=[N:4]/F.[N:2]#[CH:3]
broken C1–N2, C3–N4
Ea = 61.7 ± 0.6 kcal/mol, ΔE -10.5 ± 0.6 kcal/mol

FN1C=N[C@@H]1[C@@H:2]([CH3:1])[F:3]>>FN1C=NC1[CH:2]=[CH2:1].[FH:3]
broken C1–H4, C2–F3; formed F3–H4
Ea = 65.6 ± 0.6 kcal/mol, ΔE 15.9 ± 0.6 kcal/mol

C[C@@H:1]([F:2])[C@@H:3]1N(F)C=[N:4]1>>C[C@H:1]1[C@H:3]([F:2])N(F)C=[N:4]1
broken C1–F2, C3–N4; formed C1–N4, F2–C3
Ea = 76.8 ± 0.6 kcal/mol, ΔE -26.0 ± 0.6 kcal/mol

---

CC1=C([NH2:2])C(=[CH2:1])NNC1>>CC1=C([NH-:2])C([CH3:1])=[NH+]NC1
broken N2–H3; formed C1–H3
Ea = 54.3 ± 0.6 kcal/mol, ΔE 31.3 ± 2.1 kcal/mol

CC1=C(N)[C:2](=[CH2:1])N[NH:3]C1>>CC1=C(N)[C:2]2([CH3:1])N[N:3]2C1
broken N3–H4; formed C1–H4, C2–N3
Ea = 79.4 ± 0.6 kcal/mol, ΔE 6.2 ± 0.6 kcal/mol

---

CN(SC[SiH3])[C@H:3]1[C@@H:1](C)[O:2]1>>CN(SC[SiH3])[C:3]([CH2:1]C)=[O:2]
broken C1–O2, C3–H4; formed C1–H4
Ea = 61.3 ± 2.1 kcal/mol, ΔE -38.3 ± 0.6 kcal/mol

CN(SC[SiH3:3])[C@H]1[C@@H:1](C)[O:2]1>>CN1SC[SiH2:3][O:2]C1[CH2:1]C
broken C1–O2, Si3–H4; formed C1–H4, O2–Si3
Ea = 61.4 ± 0.8 kcal/mol, ΔE -60.8 ± 0.6 kcal/mol

---

F[C:3](Cl)([O:2][CH3:1])[Cl:4]>>F[C:3](Cl)=[O:2].[CH3:1][Cl:4]
broken C1–O2, C3–Cl4; formed C1–Cl4
Ea = 71.4 ± 0.4 kcal/mol, ΔE -6.5 ± 0.4 kcal/mol

Cl[C:3](Cl)([O:2][CH3:1])[F:4]>>Cl[C:3](Cl)=[O:2].[CH3:1][F:4]
broken C1–O2, C3–F4; formed C1–F4
Ea = 73.6 ± 0.5 kcal/mol, ΔE 2.8 ± 0.4 kcal/mol

Cl[C:3](Cl)([O:2][CH3:1])[F:4]>>Cl[C:3](Cl)([CH3:1])[O:2][F:4]
broken C1–O2, C3–F4; formed C1–C3, O2–F4
Ea = 119.5 ± 0.5 kcal/mol, ΔE 69.6 ± 0.4 kcal/mol

---

C=C(C)CN1[NH:1][NH:2]1>>C=C(C)C[N+](=[NH:1])[NH-:2]
broken N1–N2
Ea = 35.3 ± 0.5 kcal/mol, ΔE -26.6 ± 0.5 kcal/mol

C=C(C)C[N:1]1N[NH:2]1>>C=C(C)C/[N:1]=[NH+]/[NH-:2]
broken N1–N2
Ea = 35.6 ± 2.1 kcal/mol, ΔE -21.8 ± 0.5 kcal/mol

C=C(C)C[N:1]1N[NH:2]1>>C=C(C)C/[N:1]=[NH+]\[NH-:2]
broken N1–N2
Ea = 36.0 ± 0.5 kcal/mol, ΔE -24.6 ± 0.5 kcal/mol

---

CC(C(=N)N)C(=[CH2:1])[CH2:2][S:3][CH3:4]>>CC(C(=N)N)C([CH3:1])=[CH2:2].[S:3]=[CH2:4]
broken C2–S3, C4–H5; formed C1–H5
Ea = 41.4 ± 0.7 kcal/mol, ΔE 27.6 ± 0.7 kcal/mol

CSC[C:2](C(C)C(=N)[NH2:3])=[CH2:1]>>CSC[C@H:2]1[C@H](C)C(=N)[NH:3][CH2:1]1
broken N3–H4; formed C1–N3, C2–H4
Ea = 82.3 ± 2.1 kcal/mol, ΔE -10.6 ± 0.7 kcal/mol

CSC[C:2](=[CH2:1])[CH:3](C)C(N)=[NH:4]>>CSC[C:2]1([CH3:1])[C:3](C)=C(N)[NH:4]1
broken C3–H5; formed C1–H5, C2–N4
Ea = 90.9 ± 0.7 kcal/mol, ΔE 19.2 ± 0.7 kcal/mol

C=C(CSC)[CH:1](C)[C:2](=N)[NH2:3]>>C=C(CSC)[CH2:1]C.N=[C:2]=[NH:3]
broken C1–C2, N3–H4; formed C1–H4
Ea = 97.8 ± 0.7 kcal/mol, ΔE 23.5 ± 0.7 kcal/mol

---

CC[Si@H]1C(C)=N[C@:2](CN)([F:3])[CH2:1]1>>CC[SiH]1C(C)=N[C:2](CN)=[CH:1]1.[FH:3]
broken C1–H4, C2–F3; formed F3–H4
Ea = 53.7 ± 0.8 kcal/mol, ΔE 16.5 ± 0.8 kcal/mol

CC[Si@@H]1C[C@:1](F)([CH2:2][NH2:3])N=[C:4]1C>>CC[Si@@H]1C[C:1](F)=N[C@H:4]1C.[CH2:2]=[NH:3]
broken C1–C2, N3–H5; formed C4–H5
Ea = 56.9 ± 0.8 kcal/mol, ΔE 24.9 ± 0.8 kcal/mol

CC[Si@@H:1]1C[C@@:2](CN)([F:3])N=C1C>>CC[Si:1]1=C(C)N=[C:2](CN)C1.[FH:3]
broken Si1–H4, C2–F3; formed F3–H4
Ea = 66.9 ± 0.8 kcal/mol, ΔE 38.2 ± 0.8 kcal/mol

CC[Si@H]1C(C)=[N:3][C@@:2](F)(CN)[CH2:1]1>>CC[SiH](C(C)=[NH:3])/[CH:1]=[C:2](\F)CN
broken C1–H4, C2–N3; formed N3–H4
Ea = 99.0 ± 0.8 kcal/mol, ΔE 18.4 ± 0.8 kcal/mol

CC[Si@@H]1C[C@:1](F)([CH2:2][NH2:3])N=C1C>>CC[Si@@H]1C[C@@H:1](F)N=C1C.[CH2:2]=[NH:3]
broken C1–C2, N3–H4; formed C1–H4
Ea = 106.2 ± 0.8 kcal/mol, ΔE 27.8 ± 0.8 kcal/mol

---

C=C(C)O[C@H]1[N:2]2[C:1][O:4][C@@H:3]12>>C=C(C)OC([N+:2]#[C-:1])[CH:3]=[O:4]
broken C1–O4, N2–C3
Ea = 11.7 ± 0.6 kcal/mol, ΔE -73.8 ± 0.6 kcal/mol

---

CC(NC(=O)/C([OH:3])=[CH:4]/C)[CH:2]=[CH2:1]>>C[C@@H]1NC(=O)C(=[O:3])[C@H:4](C)[CH2:1][CH2:2]1
broken O3–H5; formed C1–C4, C2–H5
Ea = 60.4 ± 0.8 kcal/mol, ΔE -16.9 ± 0.8 kcal/mol

C/C=C(\O)C(=O)[NH:4][CH:3](C)[CH:2]=[CH2:1]>>C/C=C(\O)C(=O)/[N:4]=[C:3](\C)[CH2:2][CH3:1]
broken C3–H5, N4–H6; formed C1–H6, C2–H5
Ea = 81.0 ± 0.8 kcal/mol, ΔE -1.4 ± 0.8 kcal/mol

C=CC(C)[NH:1][C:2](=O)/[C:3](O)=C/C>>C/C=[CH:3]\O.C=CC(C)[N:1]=[C:2]=O
broken N1–H4, C2–C3; formed C3–H4
Ea = 86.3 ± 0.8 kcal/mol, ΔE 25.3 ± 0.8 kcal/mol

C=[CH:1][CH:2](C)[NH:3]C(=O)/C(O)=C/C>>C/C=C(\O)C(=O)/[N:3]=[CH:2]/C.C=[CH2:1]
broken C1–C2, N3–H4; formed C1–H4
Ea = 97.7 ± 0.8 kcal/mol, ΔE 29.1 ± 0.8 kcal/mol

---

CC(C)=[N:1]C=N.CC(Cl)[CH2:2][CH2:3][Br:4]>>CC(C)=[NH+:1]C=N.CC(Cl)[CH:2]=[CH2:3].[Br-:4]
broken C2–H5, C3–Br4; formed N1–H5
Ea = 47.1 ± 0.9 kcal/mol, ΔE 0.9 ± 0.9 kcal/mol

---

FC1([CH3:2])CCC1.OC(Cl)=[C:1]=S>>[OH+]=C(Cl)[CH:1]([S-])[CH2:2]C1(F)CCC1
broken C2–H3; formed C1–C2, C1–H3
Ea = 43.5 ± 0.8 kcal/mol, ΔE 12.3 ± 2.1 kcal/mol

CC1(F)C[CH2:5][CH2:4]1.O[C:1](Cl)=[C:2]=[S:3]>>C[C@@]1(F)C[CH2:5][C@@:2]2([C@:1](O)(Cl)[S:3]2)[CH2:4]1
broken C4–C5; formed C1–S3, C2–C4, C2–C5
Ea = 52.5 ± 0.8 kcal/mol, ΔE -57.4 ± 0.8 kcal/mol

C[C:3]1(F)CC[CH2:4]1.O[C:1](Cl)=[C:2]=S>>C[C@@:3]1(F)CC[CH2:4][C:2](=S)[C@:1]1(O)Cl
broken C3–C4; formed C1–C3, C2–C4
Ea = 54.8 ± 0.8 kcal/mol, ΔE -65.9 ± 0.8 kcal/mol

---

C[C@H](O)[C@@:1](C)([C@@H](C)O)[CH2:2][SH:3]>>C[C@H](O)[C@@H:1](C)[C@@H](C)O.[CH2:2]=[S:3]
broken C1–C2, S3–H4; formed C1–H4
Ea = 78.1 ± 0.7 kcal/mol, ΔE 25.9 ± 0.7 kcal/mol

C[C@@H](O)[C@@](C)(CS)[C@H:2]([CH3:1])[OH:3]>>C[C@@H](O)[C@@](C)(CS)[CH:2]=[O:3].[CH4:1]
broken C1–C2, O3–H4; formed C1–H4
Ea = 91.4 ± 0.7 kcal/mol, ΔE 8.0 ± 0.7 kcal/mol